Isomers by computed energy, kcal/mol (electronic energies, gas phase; best shapes found; machine-learned potential)

| isomer | energy |
|---|---|
| C=C1O[SiH2]COC1=S | 0 |
| O=C1C[SiH2]COC1=S | 12 ± 1 |
| C=[SiH]CC(=O)C(=O)S | 25 ± 1 |
| O=C[SiH2]CC(O)=C=S | 42 ± 1 |
| C=C(O)C(=S)OC=[SiH2] | 55 ± 1 |
| [OH+]=C1C[SiH-]COC1=S | 56 ± 1 |

| isomer | energy |
|---|---|
| O=C1CNC2NN12 | 0 |
| N#CCN/C=[NH+]\[O-] | 8 ± 2 |
| C1=NC2(CN2)ON1 | 20 ± 2 |
| C1NC2N=C1ON2 | 78 ± 2 |

| isomer | energy |
|---|---|
| CC1=N[C@H](C)[C@H](CCO)O1 | 0 |
| CC(=O)NC/C=C\CCO | 3 ± 1 |
| CC(=N)OC1CCOCC1 | 3 ± 1 |
| CC(=N)O[C@H]1CCO[C@@H]1C | 6 ± 1 |
| C=CC(CCO)OC(C)=N | 16 ± 1 |

| isomer | energy |
|---|---|
| CC(C)(C)/[O+]=C(\Cl)CCl | 0 |
| CC(C)C/[O+]=C(\Cl)CCl | 6 ± 1 |
| CC(C)(C)[OH+]/C(Cl)=C/Cl | 20 ± 1 |
| C[O+]1C(C)(C)C1(Cl)CCl | 22 ± 1 |